Loss of hydrogen cyanide, calculated (gas phase, no zero-point energy; products apart; closed-shell steps only; from a machine-learned potential, ±0.7 kcal/mol)

(reaction energy; kcal/mol)
- N=CP1=CC(=[NH2+])COC=1[O-] → C#N.NC1=CP=C(O)OC1: 24
- C=N/C(O)=C/C(=O)N(C)C=N → C#N.C=N/C(O)=C/C(O)=N\C: 31
- C=C[C@]1(C)CS[C@H]1NN=C → C#N.C=C[C@]1(C)CS[C@H]1N: -14
- C=C[Si@](C)(CC)[C@@H](Cl)OC=N → C#N.C=C[Si@](C)(CC)[C@H](O)Cl: 11
- C=N/C(O)=C/C(=O)N(C)C=N → C#N.CN(C=N)/C(O)=C/[C]O: 87
- C/C=C/COC(=O)C=N → C#N.C/C=C/COC=O: 11